Lowest calculated barriers found (gas phase, electronic energies; reactants and products apart; ±0.9 kcal/mol)

From CN(C)c1ccccc1.FB(F)F
* CN(C)c1ccccc1B(F)F.F, barrier 50.3 kcal/mol; reaction energy +29.6 kcal/mol